Lowest calculated barriers found (gas phase, electronic energies; reactants and products apart; closed-shell steps only; from a machine-learned potential, ±4 kJ/mol)

From C/C=C/CC#N.FB(F)F

| product | barrier (kJ/mol) | reaction energy (kJ/mol) | kind |
|---|---|---|---|
| C[C@@H](B(F)F)[C@H](F)CC#N | 164 | 79 |  |
| C/C(=C/CC#N)B(F)F.F | 231 | 129 |  |

---

From C=C(C)OC(F)(F)F.FB(F)F

| product | barrier (kJ/mol) | reaction energy (kJ/mol) | kind |
|---|---|---|---|
| CC(F)(CB(F)F)OC(F)(F)F | 117 | 53 |  |
| CC(CF)(OC(F)(F)F)B(F)F | 210 | 113 |  |
| C=C(CB(F)F)OC(F)(F)F.F | 261 | 135 |  |
| C=C(C)OB(F)F.FC(F)(F)F | 307 | 23 |  |

---

From C/C=C/N.FB(F)F

| product | barrier (kJ/mol) | reaction energy (kJ/mol) | kind |
|---|---|---|---|
| F.N/C=C/CB(F)F | 250 | 131 |  |